Calculated reaction energies (gas phase, electronic energies; reactants and products apart; from a machine-learned potential, ±3 kJ/mol)

Start: CS.O/C=C/C(F)(F)F

| product | reaction energy (kJ/mol) |
|---|---|
| CSC(O)CC(F)(F)F | -94 |
| CS.O=CCC(F)(F)F | -28 |
| CS.F.O=CC=C(F)F | 83 |
| CSC(CO)C(F)(F)F | -82 |
| C[C@@H]([C@@H](O)S)C(F)(F)F | -99 |

Start: CC/C=C/O.CS

| product | reaction energy (kJ/mol) |
|---|---|
| CCCC(O)SC | -97 |
| CCC(CO)SC | -90 |
| CC/C=C/OC.S | 26 |
| CCCC(O)CS | -97 |

Start: CC(=O)O/C=C\O.CS

| product | reaction energy (kJ/mol) |
|---|---|
| CSC(C)(O)O/C=C\O | 18 |
| CSC(O)COC(C)=O | -93 |
| CSC(CO)OC(C)=O | -82 |

Start: C#CC/C=C/O.CS

| product | reaction energy (kJ/mol) |
|---|---|
| C#CCCC(O)SC | -101 |
| C#CCC(CO)SC | -90 |
| C#CCCC(O)CS | -104 |